Computed reactions, easiest found (gas phase, electronic energies; relative to separate molecules; from a machine-learned potential, ±0.8 kcal/mol)

From C=CC(=O)CC#N.c1cc[nH]c1

| product | reaction energy (kcal/mol) | barrier (kcal/mol) | kind |
|---|---|---|---|
| N#CCC(=O)[C@@H]1C[C@@H]2C=C[C@H]1N2 | -5 | 15 | [4+2] cycloaddition |
| C[C@@H](C(=O)CC#N)[C@H]1C=CC=N1 | -13 | 48 | addition |
| C/C=C(/CC#N)Oc1ccc[nH]1 | -7 | 56 | addition |

From C=CC(C)=O.c1cc[nH]c1

| product | reaction energy (kcal/mol) | barrier (kcal/mol) | kind |
|---|---|---|---|
| CC(=O)[C@@H]1C[C@@H]2C=C[C@H]1N2 | -4 | 21 | [4+2] cycloaddition |
| CC(=O)[C@@H]1C[C@H]2C=C[C@@H]1N2 | -4 | 24 | [4+2] cycloaddition |
| C=C[C@@]1(C)O[C@H]2C=C[C@@H]1N2 | +18 | 33 | [4+2] cycloaddition |
| C=C[C@@](C)(O)[C@@H]1C=CN=C1 | +8 | 40 | addition |
| CC(=O)[C@@H](C)[C@@H]1C=CN=C1 | -7 | 48 | addition |
| C=C(C(C)=O)C1C=CCN1 | +2 | 59 | addition |

From C=CC(=O)C[SiH3].c1cc[nH]c1

| product | reaction energy (kcal/mol) | barrier (kcal/mol) | kind |
|---|---|---|---|
| [SiH3]CC1=CC[C@@H]2NC=C[C@@H]2O1 | -2 | 22 | [4+2] cycloaddition |
| C[C@@H](C(=O)C[SiH3])[C@H]1C=CN=C1 | -8 | 47 | addition |

From CC(=O)/C=C/CCO.c1cc[nH]c1

| product | reaction energy (kcal/mol) | barrier (kcal/mol) | kind |
|---|---|---|---|
| CC1=C[C@@H](CCO)[C@@H]2NC=C[C@@H]2O1 | +1 | 28 | [4+2] cycloaddition |
| C/C(O)=C/C(CCO)c1ccc[nH]1 | -17 | 31 | addition |